Loss of water: 6 computed examples (gas phase, no zero-point energy; products apart; closed-shell steps only; machine-learned potential)

(barrier, reaction energy; kcal/mol)
- CC(O)(O)C(F)C(N)=S → CC(=O)C(F)C(N)=S.O: 47.0 ± 0.6, 13.4 ± 0.6
- CPC(O)C1(C)CCC1 → C/P=C/C1(C)CCC1.O: 56.8 ± 0.6, 9.8 ± 0.6
- CSC(O)C(C)(C)O → CSC(O)=C(C)C.O: 73.7 ± 0.6, 13.6 ± 0.6
- CC(CO)C(O)O → C/C(=C\O)CO.O: 72.1 ± 0.3, 19.0 ± 0.3
- C/C=N/CCC(C)(O)CN → C/C=N/CC/C(C)=C/N.O: 73.0 ± 0.7, 12.9 ± 0.7
- OCN/C=C/F → C=N/C=C/F.O: 59.4 ± 0.4, 10.3 ± 0.4